Calculated reaction energies (electronic energies, gas phase; reactants and products apart; machine-learned potential)

**BO.C=C/C=C/B(O)O**

| product | reaction energy (kJ/mol) |
|---|---|
| C=CCC(BO)B(O)O | -131 ± 3 |
| CC(BO)/C=C/B(O)O | -124 ± 3 |
| C/C=C\C(BO)B(O)O | -139 ± 3 |
| C/C=C/C(BO)B(O)O | -145 ± 3 |
| BOC(C)/C=C/B(O)O | -53 ± 3 |
| BOC/C=C\CB(O)O | -55 ± 3 |

**C=C(C)C1CC1.O**

| product | reaction energy (kJ/mol) |
|---|---|
| CC(C)(O)C1CC1 | -64 ± 1 |
| CC(CO)C1CC1 | -40 ± 1 |

**BC.C=CC=C**

| product | reaction energy (kJ/mol) |
|---|---|
| C=CC(C)BC | -128 ± 2 |
| BCC(C)C=C | -81 ± 2 |

**C=C/C=C/OC(F)(F)F.P**

| product | reaction energy (kJ/mol) |
|---|---|
| C/C=C\C(P)OC(F)(F)F | -84 ± 3 |
| FC(F)(F)OC/C=C\CP | -87 ± 3 |
| FC(F)(F)O/C=C/CCP | -88 ± 3 |
| C=CCC(P)OC(F)(F)F | -81 ± 3 |

**C/C=C/CCO.O=CO**

| product | reaction energy (kJ/mol) |
|---|---|
| C=CC(CCO)C(O)O | 12 ± 2 |
| C/C=C/CCOC=O.O | -12 ± 2 |
| CC(CCCO)OC=O | -67 ± 2 |
| CCC(CCO)OC=O | -64 ± 2 |
| C=CC(CCO)OCO | 44 ± 2 |

**C=C/C=C/Oc1ccccc1.[SiH4]**

| product | reaction energy (kJ/mol) |
|---|---|
| C/C=C\C([SiH3])Oc1ccccc1 | -97 ± 4 |
| C/C=C/C([SiH3])Oc1ccccc1 | -99 ± 4 |
| C=C/C=C/OC1([SiH3])C=CCC=C1 | 34 ± 4 |
| [SiH3]C/C=C/COc1ccccc1 | -108 ± 4 |
| C=C/C=C/OC1=CC([SiH3])C=CC1 | 11 ± 4 |
| C=CC([SiH3])COc1ccccc1 | -104 ± 4 |